Computed reactions, easiest found (electronic energies, gas phase; products apart; closed-shell steps only; machine-learned potential)

reaction, barrier, reaction energy (kJ/mol)
CN/C=C(\S)C(C)=O -> C/C(O)=C(\S)C1CN1 | 285 ± 2 | 86 ± 2
COCC(C)(Cl)C(=S)Cl -> CO/C=C(\C)C(=S)Cl.Cl | 228 ± 3 | 33 ± 3
COCC(C)(Cl)C(=S)Cl -> C=C(COC)C(=S)Cl.Cl | 238 ± 3 | 67 ± 3
COCC(C)(Cl)C(=S)Cl -> COCC(CCl)C(=S)Cl | 312 ± 3 | -5 ± 3
COCC(C)(Cl)C(=S)Cl -> C=C(Cl)COC.S[C]Cl | 328 ± 3 | 299 ± 3
COCC(C)(Cl)C(=S)Cl -> COCC(Cl)(Cl)C(C)=S | 364 ± 3 | 23 ± 3
COCC(C)(Cl)C(=S)Cl -> C.CC(Cl)(C=O)C(=S)Cl | 372 ± 9 | 2 ± 3